Calculated reaction path (electronic energies, gas phase; ±2 kJ/mol)

NCC(N)(O)CON → N.NCC(=O)CON (loss of ammonia)

19
reactant, positions in Å
N 1.95 0.41 0.49
C 1.07 -0.70 0.86
C -0.41 -0.32 0.79
N -0.60 0.91 1.51
O -1.17 -1.35 1.42
C -0.95 -0.32 -0.63
O -0.18 0.58 -1.42
N -0.75 0.61 -2.73
H 2.91 0.17 0.68
H 1.86 0.60 -0.50
H 1.28 -0.96 1.90
H 1.21 -1.61 0.27
H 0.21 1.50 1.38
H -1.42 1.41 1.19
H -1.22 -1.09 2.34
H -0.89 -1.33 -1.05
H -2.00 -0.01 -0.62
H -0.89 1.60 -2.91
H 0.01 0.32 -3.34

19
transition state, 160 kJ/mol above the reactant
N 1.91 0.45 0.52
C 1.14 -0.77 0.78
C -0.37 -0.52 0.75
N -0.64 0.77 1.54
O -1.08 -1.36 1.55
C -0.96 -0.44 -0.64
O -0.27 0.54 -1.40
N -0.86 0.58 -2.71
H 2.89 0.28 0.66
H 1.78 0.74 -0.44
H 1.37 -1.11 1.79
H 1.35 -1.59 0.09
H 0.21 1.24 1.82
H -1.27 1.41 1.07
H -1.15 -0.11 2.17
H -0.87 -1.43 -1.10
H -2.02 -0.20 -0.57
H -1.02 1.57 -2.87
H -0.11 0.32 -3.34

19
product, 33 kJ/mol relative to the reactant
N 1.58 0.35 0.72
C 1.35 -1.09 0.68
C -0.13 -1.39 0.50
N -1.19 1.85 1.41
O -0.73 -2.08 1.29
C -0.87 -0.80 -0.68
O 0.06 -0.26 -1.61
N -0.70 0.25 -2.71
H 2.53 0.53 1.03
H 1.49 0.73 -0.21
H 1.64 -1.54 1.62
H 1.89 -1.60 -0.13
H -0.24 1.51 1.45
H -1.17 2.82 1.69
H -1.71 1.36 2.13
H -1.47 -1.58 -1.14
H -1.52 -0.01 -0.30
H -0.69 1.26 -2.59
H -0.11 0.06 -3.51

Changing bonds at start, saddle and product (Å; atoms numbered as listed): C3–N4 1.44, 1.53, 3.53; O5–H15 0.96, 1.40, 3.68; N4–H15 2.26, 1.19, 1.01


C/N=C(\C)C(N)CO → C=O.CN/C(C)=C\N (loss of formaldehyde)

20
reactant, positions in Å
C 2.42 -0.69 0.16
N 0.97 -0.74 0.24
C 0.33 0.36 0.11
C 0.96 1.70 -0.15
C -1.19 0.34 0.19
N -1.70 0.77 -1.11
C -1.73 -1.01 0.65
O -1.45 -2.04 -0.28
H 2.84 -0.20 1.03
H 2.77 -0.15 -0.73
H 2.81 -1.71 0.12
H 1.49 1.70 -1.10
H 1.70 1.93 0.63
H 0.21 2.48 -0.18
H -1.48 1.09 0.93
H -1.63 -0.01 -1.75
H -2.68 0.99 -1.03
H -1.32 -1.26 1.63
H -2.81 -0.95 0.73
H -0.48 -2.10 -0.27

20
transition state, 147 kJ/mol above the reactant
C 2.22 -0.73 -0.39
N 0.82 -0.46 -0.69
C 0.18 0.59 -0.19
C 0.91 1.60 0.63
C -1.23 0.58 -0.29
N -1.83 0.03 -1.48
C -1.45 -0.79 0.94
O -1.07 -1.88 0.37
H 2.40 -0.84 0.68
H 2.85 0.07 -0.77
H 2.50 -1.66 -0.88
H 1.71 2.05 0.06
H 1.35 1.13 1.52
H 0.23 2.38 0.95
H -1.71 1.48 0.08
H -1.80 -0.99 -1.40
H -2.80 0.29 -1.51
H -0.91 -0.46 1.85
H -2.53 -0.62 1.04
H 0.19 -1.29 -0.71

20
product, 89 kJ/mol relative to the reactant
C 1.97 -0.84 -0.29
N 0.86 -0.27 -1.01
C 0.10 0.74 -0.43
C 0.84 1.79 0.34
C -1.23 0.82 -0.62
N -1.94 -0.14 -1.38
C -1.06 -1.11 1.53
O -1.02 -2.08 0.81
H 1.68 -1.32 0.66
H 2.72 -0.08 -0.08
H 2.44 -1.60 -0.91
H 1.63 2.23 -0.27
H 1.32 1.38 1.24
H 0.16 2.57 0.66
H -1.77 1.69 -0.28
H -1.85 -1.08 -1.01
H -2.93 0.08 -1.44
H -0.17 -0.75 2.06
H -2.00 -0.57 1.72
H 0.29 -0.96 -1.47

Changing bonds at start, saddle and product (Å; atoms numbered as listed): C5–C7 1.52, 1.85, 2.90; O8–H20 0.97, 1.76, 2.86; N2–H20 2.06, 1.04, 1.01